Easiest reactions found, calculated (gas phase, no zero-point energy; closed-shell steps only; from a machine-learned potential, ±4 kJ/mol)

CS(=O)(=O)Cc1ccc(N)cc1

| product | barrier (kJ/mol) | reaction energy (kJ/mol) |
|---|---|---|
| C=S(=O)(O)Cc1ccc(N)cc1 | 268 | 194 |
| CS(=O)(=O)CC1=CCC(=N)C=C1 | 346 | 122 |